Calculated reaction energies (electronic energies, gas phase; products apart; machine-learned potential)

Reactant: C=C1CON(C)C1S
Product: C=C1CO[NH+](C)C1[S-]
Reaction energy: 0.74 ± 0.03 eV

Reactant: C=C1CON(C)C1S
Product: C=NC(S)C(=C)CO
Reaction energy: -0.99 ± 0.03 eV

Reactant: C=C1CON(C)C1S
Product: CN1OC[C@@]2(C)S[C@@H]12
Reaction energy: -0.16 ± 0.02 eV

Reactant: C=C1CON(C)C1S
Product: C=C(CO)/C(S)=N/C
Reaction energy: -1.48 ± 0.03 eV


Reactant: C[C@@]12O[C@@H]1N=C2F
Product: C/C([O-])=C\[N+]#CF
Reaction energy: -0.45 ± 0.02 eV

Reactant: C[C@@]12O[C@@H]1N=C2F
Product: CC1(C=O)N=C1F
Reaction energy: -0.80 ± 0.02 eV

Reactant: C[C@@]12O[C@@H]1N=C2F
Product: Cc1ocnc1F
Reaction energy: -2.63 ± 0.02 eV

Reactant: C[C@@]12O[C@@H]1N=C2F
Product: CC(=O)C1(F)C=N1
Reaction energy: -1.09 ± 0.02 eV


Reactant: C=C[C@@H](S)C[C@](C)(O)C=C
Product: CC1(O)CCCC=C(S)C1
Reaction energy: -1.04 ± 0.03 eV

Reactant: C=C[C@@H](S)C[C@](C)(O)C=C
Product: C=C[C@@H]1C[C@](C)(O)[C@H](C)S1
Reaction energy: -1.03 ± 0.03 eV

Reactant: C=C[C@@H](S)C[C@](C)(O)C=C
Product: C=C[C@]1(C)C[C@H](S)[C@@H](C)O1
Reaction energy: -0.66 ± 0.03 eV

Reactant: C=C[C@@H](S)C[C@](C)(O)C=C
Product: C=C[C@]1(C)C[C@H](S)CCO1
Reaction energy: -0.58 ± 0.03 eV

Reactant: C=C[C@@H](S)C[C@](C)(O)C=C
Product: C=C/C(C)=C/C(S)C=C.O
Reaction energy: 0.41 ± 0.03 eV

Reactant: C=C[C@@H](S)C[C@](C)(O)C=C
Product: C=CC(=C)CC(S)C=C.O
Reaction energy: 0.50 ± 0.03 eV

Reactant: C=C[C@@H](S)C[C@](C)(O)C=C
Product: C=CC(C)(C)O.C=CC=S
Reaction energy: 0.73 ± 0.03 eV


Reactant: O=NCCOP
Product: [O-][N+]1=[PH2]OCC1
Reaction energy: 0.86 ± 0.09 eV

Reactant: O=NCCOP
Product: CCOPN=O
Reaction energy: -0.41 ± 0.09 eV

Reactant: O=NCCOP
Product: [O-]/[NH+]=C/COP
Reaction energy: -0.15 ± 0.02 eV

Reactant: O=NCCOP
Product: C=NOP.C=O
Reaction energy: 0.31 ± 0.02 eV

Reactant: O=NCCOP
Product: C=C.O=NOP
Reaction energy: 0.99 ± 0.02 eV

Reactant: O=NCCOP
Product: O/N=C\COP
Reaction energy: -0.70 ± 0.02 eV


Reactant: C=C1C(Br)CN1O
Product: CC1=[N+]([O-])CC1Br
Reaction energy: -0.43 ± 0.02 eV

Reactant: C=C1C(Br)CN1O
Product: OCC1=NCC1Br
Reaction energy: -1.46 ± 0.02 eV


Reactant: NCNNC#CC(S)Cl
Product: Cl.NCNNC#CC=S
Reaction energy: 0.33 ± 0.03 eV

Reactant: NCNNC#CC(S)Cl
Product: N=C=CC(S)Cl.N=CN
Reaction energy: -1.44 ± 0.03 eV

Reactant: NCNNC#CC(S)Cl
Product: NCNN[C]/C(Cl)=C\S
Reaction energy: -0.21 ± 0.03 eV

Reactant: NCNNC#CC(S)Cl
Product: C=NNC#CC(S)Cl.N
Reaction energy: 0.33 ± 0.03 eV

Reactant: NCNNC#CC(S)Cl
Product: NCNN/C=C1/SC1Cl
Reaction energy: -0.67 ± 0.03 eV

Reactant: NCNNC#CC(S)Cl
Product: S[C@@H](Cl)[C@@H]1[C]NNCN1
Reaction energy: -0.25 ± 0.03 eV


Reactant: C/C(=N\C(C)(N)C=N)O[SiH3]
Product: C=C(O[SiH3])N1[C@@H](N)[C@@]1(C)N
Reaction energy: 1.02 ± 0.03 eV

Reactant: C/C(=N\C(C)(N)C=N)O[SiH3]
Product: CC(=N)C=N.CC(=N)O[SiH3]
Reaction energy: 0.48 ± 0.03 eV

Reactant: C/C(=N\C(C)(N)C=N)O[SiH3]
Product: C.C=C(/N=C(\N)C=N)O[SiH3]
Reaction energy: 0.56 ± 0.03 eV

Reactant: C/C(=N\C(C)(N)C=N)O[SiH3]
Product: C=N.CC(=N)/N=C(\C)O[SiH3]
Reaction energy: 0.72 ± 0.03 eV

Reactant: C/C(=N\C(C)(N)C=N)O[SiH3]
Product: C.C/C(=N\C(=N)C=N)O[SiH3]
Reaction energy: 0.41 ± 0.03 eV


Reactant: C=C(Cl)OOCC
Product: CC(=O)Cl.CC=O
Reaction energy: -3.18 ± 0.02 eV

Reactant: C=C(Cl)OOCC
Product: CCOCC(=O)Cl
Reaction energy: -3.15 ± 0.02 eV